Calculated reactions (gas phase, electronic energies; ±0.6 kcal/mol)

reactant: C=NC(C)CC(O)O
product: C[C@H]1C[C@@H](O)OCN1
barrier: 46.3 kcal/mol

reactant: C=NC(C)CC(O)O
product: C=NC(C)CC=O.O
barrier: 48.1 kcal/mol

reactant: C=NC(C)CC(O)O
product: C=NC(C)/C=C/O.O
barrier: 71.8 kcal/mol

reactant: C=NC(C)CC(O)O
product: C=NC(C)C.O=CO
barrier: 85.7 kcal/mol